Loss of acetylene, calculated (gas phase, electronic energies; products apart; closed-shell steps only; ±0.6 kcal/mol)

reaction energy in kcal/mol
C#C[C@@]1(C)C[C@@H](C)CO1 | C#C.CC1=CC(C)CO1 | +21.7
C=CC1COC1=N | C#C.NC1=CCO1 | +55.6
C=CO[C@@]1(C)C[C@]1(C)S | C#C.C[C@]1(O)C[C@]1(C)S | +33.1
C=CP(C)C(C)(C)CC | C#C.CCC(C)(C)PC | +42.0